Computed reactions, easiest found (electronic energies, gas phase; relative to separate molecules; products apart, ions in contact; machine-learned potential)

reaction, reaction energy, barrier (eV)
BrCc1ccco1.C=[N+](C)[O-]>>CN(CBr)OCc1ccco1,-0.58 ± 0.03,1.33 ± 0.04
BrCc1ccco1.C=[N+](C)[O-]>>CN1CO/C(CBr)=C\C=C/O1,0.04 ± 0.03,2.99 ± 0.03
C#CCCBr.C=[N+](C)[O-]>>CN1CC=C(CCBr)O1,-2.10 ± 0.03,0.49 ± 0.03
C#CCCBr.C=[N+](C)[O-]>>CN1CC(CCBr)=CO1,-1.94 ± 0.03,0.65 ± 0.03
C#CCCBr.C=[N+](C)[O-]>>C#CCCO[N+](=C)C.[Br-],0.49 ± 0.03,1.34 ± 0.03
C#CCCBr.C=[N+](C)[O-]>>C#CCCON(C)CBr,-0.64 ± 0.03,1.35 ± 0.03
C#CCCBr.C=[N+](C)[O-]>>CN(O)CC=C=CCBr,-0.94 ± 0.03,1.70 ± 0.03
C#CCCBr.C=[N+](C)[O-]>>C#CCC(Br)CN(C)O,-0.96 ± 0.03,1.88 ± 0.03
C#CCCBr.C=[N+](C)[O-]>>C#CC=C.C=[N+](C)O.[Br-],0.07 ± 0.03,2.19 ± 0.03
C=[N+](C)[O-].O=CCBr>>CN1COC(CBr)O1,-0.91 ± 0.03,0.19 ± 0.02
C=[N+](C)[O-].O=CCBr>>C=[N+]([O-])CC(O)CBr,-0.94 ± 0.02,0.95 ± 0.03
C=[N+](C)[O-].O=CCBr>>CN(O)CC(=O)CBr,-1.09 ± 0.02,1.45 ± 0.03
C=[N+](C)[O-].O=CCBr>>CN(CBr)OCC=O,-0.46 ± 0.02,1.92 ± 0.09
C=[N+](C)[O-].[SiH3]CBr>>CN(C)O[SiH2]CBr,-2.27 ± 0.02,0.61 ± 0.02
C=[N+](C)[O-].[SiH3]CBr>>C=NC.[SiH3]OCBr,-2.22 ± 0.02,1.70 ± 0.02
C=[N+](C)[O-].[SiH3]CBr>>CN(CBr)OC[SiH3],-0.37 ± 0.02,2.01 ± 0.02
C=[N+](C)[O-].NCCBr>>CN(O)CNCCBr,-0.72 ± 0.02,1.19 ± 0.03
C=[N+](C)[O-].NCCBr>>C=[N+](C)OCCN.[Br-],0.33 ± 0.03,1.45 ± 0.03
C=[N+](C)[O-].NCCBr>>CN(O)CC(Br)CN,-0.96 ± 0.02,1.85 ± 0.02
C=[N+](C)[O-].NCCBr>>CN(O)CC(N)CBr,-0.92 ± 0.02,2.05 ± 0.02
C=[N+](C)[O-].NCCBr>>C=NC.[O-][NH2+]CCBr,0.95 ± 0.02,2.33 ± 0.03
C=[N+](C)[O-].COc1ccc(CBr)cc1>>COC1=C[C@H]2CN(C)O[C@@]2(CBr)C=C1,-0.01 ± 0.04,1.07 ± 0.05
C=[N+](C)[O-].COc1ccc(CBr)cc1>>CO[C@]12C=CC(CBr)=C[C@H]1ON(C)C2,0.15 ± 0.05,1.11 ± 0.05
C=[N+](C)[O-].COc1ccc(CBr)cc1>>COc1ccc(CON(C)CBr)cc1,-0.49 ± 0.04,1.40 ± 0.04
C=[N+](C)[O-].COc1ccc(CBr)cc1>>C=[N+]([O-])CC1(CBr)C=CC(OC)=CC1,0.31 ± 0.04,1.89 ± 0.04